Computed reactions, easiest found (gas phase, electronic energies; ±0.7 kcal/mol)

Reactant: N#CC(C#N)=C([O-])C=[NH2+]
Product: N#CC(C#N)=C(O)C=N
Reaction energy: -11.8 kcal/mol
Barrier: 3.1 kcal/mol

Reactant: N#CC(C#N)=C([O-])C=[NH2+]
Product: N#CC1(C#N)C(=O)C1N
Reaction energy: 21.2 kcal/mol
Barrier: 23.9 kcal/mol

Reactant: N#CC(C#N)=C([O-])C=[NH2+]
Product: N#CC(=C=N)C(=O)C=N
Reaction energy: 7.8 kcal/mol
Barrier: 28.0 kcal/mol

Reactant: N#CC(C#N)=C([O-])C=[NH2+]
Product: N#CC(C#N)C(=O)C=N
Reaction energy: -2.6 kcal/mol
Barrier: 28.4 kcal/mol